Calculated barriers (electronic energies, gas phase; from a machine-learned potential)

Reactions of C[Si](C)(C)C(O)CC(=O)CCC#N
* C=C(O)CCC#N.C[Si](C)(C)C=O, Ea = 1.92 ± 0.04 eV
* C[Si](C)(C)C(O)/C=C(\O)CCC#N, Ea = 3.16 ± 0.04 eV


Reactions of CC#CCC(=O)CC(O)NC(C)=O
* C=C(O)CC#CC.CC(=O)NC=O, Ea = 1.62 ± 0.04 eV
* CC#CCC(=O)CC=O.CC(N)=O, Ea = 2.54 ± 0.04 eV
* CC#CCC(=O)C/C=N/C(C)=O.O, Ea = 2.65 ± 0.04 eV
* C=C=O.CC#CCC(=O)CC(N)O, Ea = 3.51 ± 0.04 eV
* C.CC#CCC(=O)CC(O)N=C=O, Ea = 3.92 ± 0.04 eV


Reactions of CC(=O)NC(O)CC(=O)CBr
* CC(=N)O.O=CCC(=O)CBr, Ea = 1.32 ± 0.03 eV
* C/C(O)=N\C(O)CC(=O)CBr, Ea = 2.39 ± 0.03 eV
* CC(=O)/N=C/CC(=O)CBr.O, Ea = 2.53 ± 0.03 eV
* CC(=O)/N=C\CC(=O)CBr.O, Ea = 2.96 ± 0.03 eV
* CC(=O)NC(O)C/C(O)=C\Br, Ea = 3.10 ± 0.03 eV
* CC(=O)NC(O)/C=C(\O)CBr, Ea = 3.50 ± 0.03 eV


Reactions of C=CC(O)CC(=O)CC(C)(C)C
* C=C(O)CC(C)(C)C.C=CC=O, Ea = 1.71 ± 0.02 eV
* C=CC(=C)O.CC(C)(C)C[C]O, Ea = 3.92 ± 0.02 eV
* C=CC(C)O.CC(C)(C)C=C=O, Ea = 4.15 ± 0.02 eV


Reactions of CC(=O)NC(O)CC(=O)CS(C)(=O)=O
* CC(=N)O.CS(=O)(=O)CC(=O)CC=O, Ea = 1.35 ± 0.04 eV
* CC(=O)/N=C/CC(=O)CS(C)(=O)=O.O, Ea = 2.39 ± 0.04 eV
* CC(=O)/N=C\CC(=O)CS(C)(=O)=O.O, Ea = 2.56 ± 0.04 eV
* C=S1(=O)CC(O)(CC(O)NC(C)=O)O1, Ea = 2.65 ± 0.04 eV
* C.CS(=O)(=O)CC(=O)CC(O)N=C=O, Ea = 3.82 ± 0.04 eV


Reactions of CSCC(=O)CC(O)c1ccc(N)cc1
* C=C(O)CSC.Nc1ccc(C=O)cc1, Ea = 1.71 ± 0.05 eV
* CSCC(=O)CC(O)C1=CCC(=N)C=C1, Ea = 3.71 ± 0.05 eV
* CSCC(=O)[C@@H]1[C@@H](O)[C@]12C=C[C@@H](N)C=C2, Ea = 4.23 ± 0.05 eV


Reactions of C=C(C)CC(=O)CC(O)Cl
* C=C(C)CC(=C)O.O=CCl, Ea = 1.69 ± 0.03 eV
* C=C(C)CC(=O)CC=O.Cl, Ea = 1.70 ± 0.03 eV
* C=C(C)CC(=O)/C=C/O.Cl, Ea = 2.04 ± 0.03 eV
* C=C(C)C/C(O)=C\C(O)Cl, Ea = 3.06 ± 0.03 eV
* C[C@@H]1CO[C@H](Cl)CC(=O)C1, Ea = 3.06 ± 0.03 eV
* CC1=C[C@@H](C[C@H](O)Cl)OC1, Ea = 3.39 ± 0.09 eV
* C=C1CO[C@@H](C[C@H](O)Cl)C1, Ea = 3.76 ± 0.09 eV
* C=C(C)CC(C)=O.O=CCl, Ea = 4.10 ± 0.03 eV


Reactions of NC(=O)CC(=O)C[C@@H](O)[C@@H]1CO1
* N=C(O)CC(=O)C[C@@H](O)[C@@H]1CO1, Ea = 2.06 ± 0.04 eV
* CC(=O)C(O)CC(=O)CC(N)=O, Ea = 2.57 ± 0.10 eV
* C=C(N)O.O=C=C[C@@H](O)[C@@H]1CO1, Ea = 2.65 ± 0.04 eV
* NC(=O)CC(=O)CC(O)CC=O, Ea = 2.72 ± 0.09 eV
* C1CO1.NC(=O)CC(=O)CC=O, Ea = 3.98 ± 0.04 eV
* CC(=O)CC(N)=O.O=CC1CO1, Ea = 4.00 ± 0.04 eV